Calculated reactions, lowest barriers found (electronic energies, gas phase; products apart; from a machine-learned potential, ±0.02 eV)

From C[C@H](Br)[C@](C)(Cl)CO
  C/C(=C/O)C(C)Br.Cl   Ea = 2.15 eV; energy change 0.75 eV
  C/C(Br)=C(\C)CO.Cl   Ea = 2.23 eV; energy change 0.95 eV
  Br.C=CC(C)(Cl)CO   Ea = 2.47 eV; energy change 1.02 eV
  C/C(=C\O)C(C)Br.Cl   Ea = 2.53 eV; energy change 0.70 eV
  CC(C)C(Cl)(Br)CO   Ea = 3.16 eV; energy change 0.18 eV
  C=O.C[C@H](Cl)[C@H](C)Br   Ea = 4.22 eV; energy change 0.93 eV
  C[C@H](Br)C[C@@](C)(O)Cl   Ea = 4.77 eV; energy change -0.22 eV